Isomers, calculated energies in kcal/mol (electronic energies, gas phase; best shapes found; machine-learned potential, ±0.7 kcal/mol)

Br[C@H]1CP[C@@H]2COCN1S2  0.0
Br[C@H]1CP[C@H]2COCN1S2  0.2
C=C(Br)N1COCC(P)S1  21.5
C=C(Br)NCOCC(P)=S  26.9
C=C(Br)N(P)COCC=S  32.0
C=C(Br)N(S)CO/C=C/P  41.1
C[C-](Br)[N+]1=COCC(P)S1  61.7